Calculated relative energies of isomers, kJ/mol (gas phase, electronic energies; best shapes found; machine-learned potential)

COC1=CCC=C1 < C=CC1C=C1OC < C=C/C=C\[C]OC
0, 230 ± 1, 243 ± 1

C=Cc1[nH]ccc1CC < CCC12C=CN=C1CC2 < CCC12C=CNC1=CC2
0, 138 ± 3, 195 ± 3

[SiH3]C1CSBO1 < [SiH3]C1=[O+][BH2-]SC1 < BO/C([SiH3])=C/S < BOC([SiH3])C=S < BO[C@H]1[SiH2][C@H]1S
0, 185 ± 2, 188 ± 2, 190 ± 2, 251 ± 2

O=Nc1cc(F)sc(=O)c1S < O=C1S[C@H](F)[C@H]2ON=C2C1=S < O=NC1=CC(F)SC(=O)C1=S < O=NC1=C2S[C@H]1[C@H](F)SC2=O
0, 78 ± 3, 89 ± 3, 235 ± 9

CC/C(C)=C/C=N < C=C(/C=C/N)CC < C=C(/C=C\N)CC < CCC1=CC(N)C1 < CC=C=CC(C)N < CCC1=CC([NH3+])[CH-]1
0, 8 ± 2, 10 ± 2, 63 ± 2, 80 ± 2, 342 ± 2

C=CC1(Cl)NC1(C)C < C=C=C(Cl)C(C)(C)N < CC(C)(N)C#CCCl
0, 12 ± 2, 19 ± 2

CC1(CN)CCCCS1 < C/C(=C\CCCS)CN < C=CCCC(C)(S)CN < CC(CN)CCCC=S < C=C(CN)CCCCS
0, 90 ± 3, 92 ± 3, 93 ± 3, 100 ± 3

O=C1C[C@H]2C[C@@H]1CO2 < C=CCC1COC1=O < C=CCC(=C=O)CO < C=CCC1=C(O)OC1 < C=CCOC1=CCO1
0, 43 ± 1, 115 ± 1, 179 ± 1, 226 ± 1

CS(=O)(=O)C1COC1=O < CS(=O)(=O)C1=C(O)OC1 < CS1(=O)=CCOC(=O)O1 < CS(=O)(O)=C1COC1=O < C=S(=O)(O)C1COC1=O
0, 102 ± 3, 149 ± 3, 168 ± 3, 194 ± 3

C=CC1(F)CNBN=C1C < C=C=NBNC/C(F)=C/C < C=NB/N=C(C)\C(F)=C/C
0, 71 ± 3, 108 ± 3